[1,5] hydrogen shift: 6 computed examples (electronic energies, gas phase; closed-shell steps only)

(barrier, reaction energy; kJ/mol)
C=C=CC(=C)CC(=C)C → C#C/C=C(\C)CC(=C)C: 211 ± 2, -5 ± 2
C/C(P)=C1\C=CCC1 → CC(P)C1=CC=CC1: 330 ± 2, 4 ± 2
O/C(CC1=NC=CC1)=N\CF → O/C(CC1C=CC=N1)=N\CF: 120 ± 3, 4 ± 3
C=C/C(C)=C(\N=C=O)OCC → C=C=C(C)/C(=N\C=O)OCC: 186 ± 3, 83 ± 3
C=C=C(SSC=C)C(=O)OC → C#C/C(SSC=C)=C(\O)OC: 214 ± 3, 84 ± 3
C=C/C(=N\C)C(C)N → C=N/C(=C\C)C(C)N: 154 ± 2, 4 ± 2